Easiest reactions found, calculated (gas phase, no zero-point energy; reactants and products apart; from a machine-learned potential, ±0.02 eV)

reactant: BC.C=CC(C)=O
product: CBCCC(C)=O
reaction energy: -1.41 eV
barrier: -0.05 eV

reactant: BC.C=CC(C)=O
product: BCC(C)C(C)=O
reaction energy: -0.94 eV
barrier: 0.78 eV

reactant: BC.C=CC(C)=O
product: C=C(BC)C(C)=O.[H][H]
reaction energy: 0.00 eV
barrier: 0.91 eV